Isomers, calculated energies in kJ/mol (gas phase, electronic energies; best shapes found; from a machine-learned potential, ±1.3 kJ/mol)

| isomer | energy |
|---|---|
| CNC(N)CC=O | 0 |
| CN/C(N)=C\CO | 11 |
| CN[C@H](N)[C@@H]1CO1 | 89 |
| C[NH2+]C(N)[C-]1CO1 | 345 |

---

| isomer | energy |
|---|---|
| COC1=CC(C)CC1 | 0 |
| COC1CC=CCC1 | 7 |
| COC1CCC=C1C | 12 |
| C=C1CCCC1OC | 27 |
| CO[C@H]1CC[C@@H]2C[C@@H]21 | 48 |